Computed activation energies (electronic energies, gas phase; relative to separate molecules; closed-shell steps only)

Reactions of CC(=O)NC(C)(C)C.O=CO
  CC(C)(C)NC(C)(O)OC=O   activation energy 45 ± 3 kJ/mol  (addition)
  CC(=O)N(C=O)C(C)(C)C.O   activation energy 231 ± 3 kJ/mol

Reactions of C#C/C=N\C.C=C(S)P(C)O
  C=C(/C=N\C)CC(=S)P(C)O   activation energy 90 ± 3 kJ/mol  (addition)

Reactions of C=C1OC[C@H](C)[C@H]1N
  C[C@H]1CO[C@]2(C)N[C@H]12   activation energy 288 ± 2 kJ/mol
  C#C[C@H](N)[C@@H](C)CO   activation energy 359 ± 2 kJ/mol
  C[C@]12CO[C@@]1(C)[C@@H]2N   activation energy 387 ± 9 kJ/mol
  C=C=C(N)C(C)CO   activation energy 390 ± 2 kJ/mol